Loss of water, calculated reaction energy and barrier (electronic energies, gas phase; products apart; closed-shell steps only; ±2 kJ/mol)

reaction energy, barrier in kJ/mol
C[C@H](F)/C(S)=C/[C@@H](N)O | CC(F)C(=S)/C=C/N.O | 10 | 106
CNC(O)(S)CN | CNC(=S)CN.O | -26 | 128
COC(C)(O)C(O)(O)C(C)C | COC(C)(O)C(=O)C(C)C.O | 26 | 196
CO[C@](C)(O)/C=C1\P[C@@H]1C | CO/C(C)=C\C1=PC1C.O | 50 | 219
CNC(O)(S)CN | C/N=C(\S)CN.O | 30 | 239
CCCC(C)(C(C)C)N(C)O | C=NC(C)(CCC)C(C)C.O | -103 | 241
CC[C@]1(O)C(N)=CN[C@H]1[SiH3] | CCC1=C(N)C=NC1[SiH3].O | -12 | 249
CC(C)N(O)C(C)O | C/C(O)=N\C(C)C.O | -148 | 251
NC#C[C@]1(O)COC[C@H]1S | N=C=C=C1COCC1S.O | 58 | 259
CSCC(O)C#CN | CS/C=C/C#CN.O | 41 | 279
CN(O)C(O)OP | C=NC(O)OP.O | -85 | 282
C=C(N)COC(C)O | C=COCC(=C)N.O | 85 | 291
C/C(CN)=N\CCO | C=C/N=C(\C)CN.O | 45 | 293
OC1CC/C(=C/Br)C1 | BrC=C1CC=CC1.O | 53 | 295
NCN=C=CCO | C=C=C=NCN.O | 106 | 298
C=C(/C(F)=N\C)C(C)O | C=CC(=C)/C(F)=N\C.O | 52 | 312